Computed activation energies (electronic energies, gas phase; ±0.6 kcal/mol)

C[CH2:1]C(C[N:3]=[O:4])=[S:2] → C/[CH:1]=C1\C[N:3]([OH:4])[S:2]1 (rearrangement): broken C1–H5; formed S2–N3, O4–H5; barrier 39.2 kcal/mol

C[CH2:1]C(C[N:3]=[O:4])=[S:2] → C/[CH:1]=C1\C[NH:3][O:4][S:2]1 (rearrangement): broken C1–H5; formed S2–O4, N3–H5; barrier 40.3 kcal/mol

CCC(=[S:1])[CH2:2]N=O → CC/C([SH:1])=[CH:2]\N=O ([1,3] hydrogen shift): broken C2–H3; formed S1–H3; barrier 49.4 kcal/mol

CCC(=S)[CH2:1]N=[O:2] → CCC(=S)/[CH:1]=N\[OH:2] ([1,3] hydrogen shift): broken C1–H3; formed O2–H3; barrier 57.2 kcal/mol

C/C=C(/C)C#C[NH:1]C=[O:2] → C/C=C(/C)C#C/[N:1]=C/[OH:2] ([1,3] hydrogen shift): broken N1–H3; formed O2–H3; barrier 43.7 kcal/mol

C/C=C(/C)[C:1]#C[NH:2]C=O → C/C=C(/C)[CH:1]=C=[N:2]C=O (rearrangement): broken N2–H3; formed C1–H3; barrier 73.0 kcal/mol

C/C(C#C[NH:2]C=O)=[CH:1]/C → CC(=C=C=[N:2]C=O)[CH2:1]C ([1,5] hydrogen shift): broken N2–H3; formed C1–H3; barrier 73.4 kcal/mol

CNCC#C/C(C=[S:2])=N/[CH3:1] → CNCC#C/C(=C/[SH:2])N=[CH2:1] ([1,5] hydrogen shift): broken C1–H3; formed S2–H3; barrier 26.9 kcal/mol

CNCC#C/[C:2](=N/[CH3:1])[CH:3]=[S:4] → CNCC#C[C:2]1(N=[CH2:1])[CH2:3][S:4]1 (rearrangement): broken C1–H5; formed C2–S4, C3–H5; barrier 47.0 kcal/mol

CNC[C:2]#C/C(=[N:1]/C)[CH:3]=[S:4] → CNC[C:2]1=C=C2[N:1](C)[CH:3]2[S:4]1 (rearrangement): formed N1–C3, C2–S4; barrier 57.4 kcal/mol